[R]CSSCCC=C: calculated barriers against R (gas phase, electronic energies; products apart; closed-shell steps only; lowest routes found; from a machine-learned potential)

R = oxiranyl: C=CCCSSCC1CO1 → C=CCC=S.SCC1CO1

R,barrier / eV,reaction energy / eV
cyanomethyl,3.02 ± 0.09,+1.28 ± 0.03
chloromethyl,3.18 ± 0.03,+1.25 ± 0.03
2-thienyl,3.29 ± 0.04,+1.38 ± 0.04
oxiranyl,3.25 ± 0.03,+1.25 ± 0.03
H,3.11 ± 0.02,+1.24 ± 0.02